Partners for CC(=O)C/C=C/CCl: lowest calculated barriers found (gas phase, electronic energies; relative to separate molecules; machine-learned potential, ±0.8 kcal/mol)

| partner | products | barrier (kcal/mol) | reaction energy (kcal/mol) |
|---|---|---|---|
| ozone | CC(=O)C[C@H]1OOO[C@@H]1CCl | 4.4 | -58.1 |
| methylborane | B[C@H](CCl)[C@H](C)CC(C)=O | 15.7 | -20.7 |
| nitric acid | CC(=O)C[C@H]1ON(O)O[C@@H]1CCl | 32.0 | -11.5 |
| hydroxylamine | CC(O)(C/C=C/CCl)NO | 32.3 | -13.5 |
| boron trifluoride | CC(=O)C[C@H](F)[C@H](CCl)B(F)F | 34.5 | 18.4 |
| methanethiol | CSC(C)(O)C/C=C/CCl | 37.5 | -11.6 |